Computed reactions and their energies (gas phase, electronic energies; products apart; ±0.02 eV)

product, reaction energy (eV)

# CC(Cl)C1=CCCS1
C=CC1=CCCS1.Cl	0.71
C/C=C1\C=CCS1.Cl	0.60
CC(Cl)C(=S)C1CC1	0.86
C/C=C\C(=S)C(C)Cl	0.67
C=CCC(=S)C(C)Cl	0.83